Computed reactant, transition state and product (gas phase, no zero-point energy; ±0.6 kcal/mol)

C=CNC(CC)CN → CC[C@H]1CN[C@H](C)N1

22
reactant, positions in Å
C -1.215 -2.848 1.294
C -1.041 -1.611 0.816
N -0.704 -1.303 -0.495
C 0.068 -0.108 -0.820
C -0.742 1.151 -0.528
C -0.075 2.422 -1.040
C 1.460 -0.075 -0.178
N 1.391 0.238 1.246
H -1.555 -2.996 2.306
H -1.036 -3.724 0.683
H -1.206 -0.754 1.450
H -0.403 -2.112 -1.015
H 0.221 -0.150 -1.903
H -1.720 1.030 -0.993
H -0.915 1.233 0.547
H -0.716 3.286 -0.878
H 0.873 2.619 -0.538
H 0.127 2.352 -2.109
H 2.094 0.617 -0.742
H 1.900 -1.067 -0.285
H 2.224 -0.078 1.722
H 1.335 1.237 1.392

22
transition state, 52.6 kcal/mol above the reactant
C -0.308 -2.451 1.772
C -0.560 -1.130 1.115
N -0.651 -1.196 -0.318
C 0.080 -0.064 -0.880
C -0.794 1.182 -0.961
C -0.134 2.320 -1.727
C 1.301 0.122 0.052
N 0.848 -0.464 1.331
H -0.597 -2.449 2.825
H -0.813 -3.272 1.263
H -1.299 -0.437 1.525
H -0.213 -2.066 -0.598
H 0.408 -0.323 -1.888
H -1.726 0.894 -1.448
H -1.058 1.511 0.047
H -0.797 3.179 -1.800
H 0.786 2.658 -1.248
H 0.119 2.007 -2.741
H 1.594 1.162 0.183
H 2.160 -0.440 -0.307
H 1.132 -1.548 1.610
H 0.888 0.167 2.125

22
product, -14.7 kcal/mol relative to the reactant
C -0.155 -2.446 1.736
C -0.406 -1.070 1.156
N -0.605 -1.150 -0.299
C 0.124 -0.018 -0.887
C -0.776 1.208 -0.971
C -0.126 2.382 -1.688
C 1.299 0.155 0.082
N 0.731 -0.152 1.399
H -0.076 -2.391 2.820
H -0.966 -3.126 1.475
H -1.298 -0.643 1.618
H -0.183 -2.011 -0.627
H 0.453 -0.288 -1.892
H -1.691 0.912 -1.485
H -1.075 1.503 0.038
H -0.812 3.224 -1.763
H 0.766 2.731 -1.168
H 0.170 2.102 -2.701
H 1.745 1.149 0.085
H 2.084 -0.565 -0.158
H 0.784 -2.845 1.350
H 0.379 0.701 1.807

Bond lengths, start to saddle to product (Å; atoms in order): N8-H21 1.01, 1.16, 2.69; C1-H21 4.44, 1.71, 1.09; C2-N8 3.09, 1.57, 1.48